Calculated relative energies of isomers, kcal/mol (gas phase, electronic energies; best shapes found; from a machine-learned potential, ±0.6 kcal/mol)

C1CNSCCN1  0.0
C/C=N/SCCN  0.3
C=CNSCCN  6.8

---

C/C(C=N)=C1\CCC1Br  0.0
C=N/C(C)=C1/CCC1Br  7.5
C/C(CN)=C1\CC=C1Br  10.8
CC1(C2=C(Br)CC2)CN1  18.5
C=[NH+][C-](C)C1=C(Br)CC1  28.3